Easiest reactions found, calculated (gas phase, no zero-point energy; products apart; closed-shell steps only)

Start: CN(C)C(O)(C#N)CS
  CNC.N#CC(=O)CS   Ea = 137 ± 3 kJ/mol   ΔE = +65 ± 3 kJ/mol
  C=S.CN(C)C(O)=C=N   Ea = 228 ± 3 kJ/mol   ΔE = +236 ± 3 kJ/mol
  C=NC.N=C=C(O)CS   Ea = 277 ± 3 kJ/mol   ΔE = +188 ± 3 kJ/mol
  CN(C)C1(O)CSC1=N   Ea = 283 ± 3 kJ/mol   ΔE = +9 ± 3 kJ/mol
  C=S.CN(C)C(O)C#N   Ea = 330 ± 3 kJ/mol   ΔE = +112 ± 3 kJ/mol

Start: N#CC(O)(O)CC(F)F
  N#CC(=O)CC(F)F.O   Ea = 194 ± 3 kJ/mol   ΔE = +53 ± 3 kJ/mol
  O=C(O)CC(F)F.[C-]#[NH+]   Ea = 206 ± 3 kJ/mol   ΔE = +55 ± 3 kJ/mol
  C#N.O=C(O)CC(F)F   Ea = 226 ± 3 kJ/mol   ΔE = -8 ± 3 kJ/mol
  F.N#CC(O)(O)/C=C\F   Ea = 305 ± 3 kJ/mol   ΔE = +110 ± 3 kJ/mol
  N#C/C(O)=C/C(F)F.O   Ea = 316 ± 3 kJ/mol   ΔE = +75 ± 3 kJ/mol
  F.N#C[C@@]1(O)O[C@@H]1CF   Ea = 343 ± 3 kJ/mol   ΔE = +154 ± 3 kJ/mol
  CC(F)F.N#CC(=O)O   Ea = 362 ± 3 kJ/mol   ΔE = +12 ± 3 kJ/mol

Start: N#CC(O)(CCCl)c1ccc(N)cc1
  Nc1ccc(C(=O)CCCl)cc1.[C-]#[NH+]   Ea = 233 ± 4 kJ/mol   ΔE = +106 ± 4 kJ/mol
  N#CC(=O)CCCl.Nc1ccccc1   Ea = 312 ± 4 kJ/mol   ΔE = +77 ± 4 kJ/mol
  N#CC(O)(CCCl)C1=CCC(=N)C=C1   Ea = 341 ± 4 kJ/mol   ΔE = +119 ± 4 kJ/mol

Start: N#CC(O)(CS)CCO
  OCCC1(O)[C]NSC1   Ea = 241 ± 3 kJ/mol   ΔE = +175 ± 3 kJ/mol
  C=S.N=C=C(O)CCO   Ea = 243 ± 3 kJ/mol   ΔE = +236 ± 3 kJ/mol
  C=CC(O)(C#N)CS.O   Ea = 298 ± 3 kJ/mol   ΔE = +57 ± 3 kJ/mol
  N=C1SCC1(O)CCO   Ea = 308 ± 3 kJ/mol   ΔE = +18 ± 3 kJ/mol
  O=C(CS)CCO.[C-]#[NH+]   Ea = 344 ± 3 kJ/mol   ΔE = +113 ± 3 kJ/mol
  CCO.N#CC(=O)CS   Ea = 407 ± 3 kJ/mol   ΔE = +76 ± 3 kJ/mol
  C=S.N#CC(O)CCO   Ea = 454 ± 3 kJ/mol   ΔE = +113 ± 3 kJ/mol

Start: N#CC(O)(Cc1ccccc1)Cc1cccs1
  N#C[C@@]1(Cc2cccs2)C[C@@H]2C=CC=C[C@H]2O1   Ea = 380 ± 5 kJ/mol   ΔE = +132 ± 5 kJ/mol

Start: C=C(C)CC(O)C#N
  C=C(C)CN=C=CO   Ea = 240 ± 2 kJ/mol   ΔE = +157 ± 2 kJ/mol
  C=C(C)CC=O.[C-]#[NH+]   Ea = 279 ± 2 kJ/mol   ΔE = +138 ± 2 kJ/mol
  C=C(C)/C=C/C#N.O   Ea = 297 ± 2 kJ/mol   ΔE = +22 ± 2 kJ/mol
  C[C@@H]1CO[C@H](C#N)C1   Ea = 322 ± 2 kJ/mol   ΔE = -27 ± 2 kJ/mol
  C[C@@H]1CO[C@@H](C#N)C1   Ea = 327 ± 3 kJ/mol   ΔE = -29 ± 2 kJ/mol
  C=C1CC(=N)C(O)C1   Ea = 397 ± 3 kJ/mol   ΔE = +3 ± 2 kJ/mol

Start: N#CC(O)Cc1ccc(N)cc1
  C=C1C=CC(N)=CC1.N#CC=O   Ea = 255 ± 4 kJ/mol   ΔE = +232 ± 4 kJ/mol
  N#CC(O)CC1=CCC(=N)C=C1   Ea = 350 ± 4 kJ/mol   ΔE = +125 ± 4 kJ/mol
  Cc1ccc(N)cc1.N#CC=O   Ea = 398 ± 4 kJ/mol   ΔE = +100 ± 4 kJ/mol
  N#CC(O)CC1C=CC(=N)C=C1   Ea = 469 ± 4 kJ/mol   ΔE = +120 ± 4 kJ/mol

Start: C[Si](C)(C)/C=C/C(=O)CCCl
  C=CC(=O)/C=C/[Si](C)(C)C.Cl   Ea = 248 ± 3 kJ/mol   ΔE = +81 ± 3 kJ/mol
  C[Si](C)(C)C[C@@H]1C(=O)C[C@H]1Cl   Ea = 271 ± 9 kJ/mol   ΔE = +10 ± 3 kJ/mol
  C[Si](C)(C)C[C@@H]1C(=O)[C@@H]1CCl   Ea = 322 ± 9 kJ/mol   ΔE = +112 ± 3 kJ/mol
  C#CC(=O)CCCl.C[SiH](C)C   Ea = 367 ± 3 kJ/mol   ΔE = +207 ± 3 kJ/mol
  C=CCl.C[Si](C)(C)/C=C/C=O   Ea = 379 ± 3 kJ/mol   ΔE = +127 ± 3 kJ/mol
  C.C[Si](C)=C=CC(=O)CCCl   Ea = 414 ± 3 kJ/mol   ΔE = +232 ± 3 kJ/mol

Start: O=C(/C=C/B(O)O)CCl
  OB1OC1/C=C(\O)CCl   Ea = 224 ± 3 kJ/mol   ΔE = +156 ± 3 kJ/mol
  OB(O)/C=C/C(O)=C\Cl   Ea = 275 ± 3 kJ/mol   ΔE = +32 ± 3 kJ/mol
  OB(O)C1=CC1(O)CCl   Ea = 291 ± 3 kJ/mol   ΔE = +136 ± 3 kJ/mol
  OB(O)C=C=C(O)CCl   Ea = 295 ± 3 kJ/mol   ΔE = +82 ± 3 kJ/mol

Start: CC(=O)/C=C\Cl
  CC1=CC(Cl)O1   Ea = 238 ± 2 kJ/mol   ΔE = +94 ± 2 kJ/mol
  CC(O)=C=CCl   Ea = 269 ± 2 kJ/mol   ΔE = +98 ± 2 kJ/mol
  C=C(O)/C=C\Cl   Ea = 284 ± 2 kJ/mol   ΔE = +37 ± 2 kJ/mol
  O=C1CC1CCl   Ea = 336 ± 9 kJ/mol   ΔE = +99 ± 2 kJ/mol

Start: CSCC(=O)/C=C\c1ccc(C)cc1
  CSCC1C=C(C)C=C/C1=C/C=C=O   Ea = 292 ± 9 kJ/mol   ΔE = +128 ± 4 kJ/mol

Start: N#CCCC(=O)/C=C/c1ccc(Cl)cc1
  N=C1CC1C(=O)/C=C/c1ccc(Cl)cc1   Ea = 402 ± 9 kJ/mol   ΔE = +158 ± 4 kJ/mol